Calculated relative energies of isomers, eV (gas phase, electronic energies; best shapes found; ±0.03 eV)

isomer,energy
CCCC(=O)CCC#N,0.00
CC/C=C1/CCC(=N)O1,0.38
CC/C=C(/O)CCC#N,0.47
CCC/C(O)=C\CC#N,0.55
CCCC(=O)CC=C=N,1.22